Calculated start, saddle point and product (gas phase, no zero-point energy; ±0.02 eV)

COC(=O)OC.[BH4-] → B.C.COC(=O)[O-] (loss of methane)

17
reactant, positions in Å
C 0.9 2.6 -2.8
O 1.1 1.3 -2.2
C 0.4 1.1 -1.1
O -0.3 2.0 -0.6
O 0.7 -0.1 -0.7
C -0.0 -0.4 0.6
H 1.5 2.7 -3.7
H 1.1 3.4 -2.1
H -0.2 2.8 -3.1
H 0.2 0.3 1.4
H -1.1 -0.5 0.4
H 0.3 -1.4 0.8
B -1.0 -2.7 2.7
H 0.2 -3.0 2.4
H -1.4 -3.4 3.6
H -1.7 -2.9 1.7
H -1.0 -1.5 3.0

17
transition state, 0.91 eV above the reactant
C 0.7 2.8 -2.6
O 1.2 1.5 -2.1
C 0.5 1.1 -1.0
O -0.4 1.7 -0.5
O 1.0 -0.1 -0.7
C 0.0 -0.8 0.8
H 1.3 3.0 -3.4
H 0.9 3.6 -1.8
H -0.3 2.8 -2.8
H 0.6 -0.2 1.5
H -0.9 -0.5 0.4
H 0.4 -1.8 0.5
B -1.1 -2.6 2.5
H -0.0 -3.3 2.6
H -1.6 -2.4 3.5
H -1.8 -3.1 1.6
H -0.7 -1.5 2.0

17
product, -0.32 eV relative to the reactant
C 0.7 2.7 -2.8
O 1.4 1.6 -2.5
C 0.9 0.8 -1.4
O -0.1 1.3 -0.9
O 1.6 -0.2 -1.2
C -0.1 -1.1 1.3
H 1.1 3.2 -3.7
H 0.6 3.4 -2.0
H -0.4 2.5 -3.1
H 0.8 -0.9 1.9
H -0.3 -0.3 0.6
H -0.0 -2.0 0.7
B -1.3 -2.4 2.8
H -0.3 -2.9 3.2
H -1.9 -1.6 3.5
H -2.0 -3.0 2.0
H -1.0 -1.1 2.0

Changing bonds at start, saddle and product (Å; atoms numbered as listed): O5-C6 1.46, 1.88, 3.16; B13-H17 1.23, 1.28, 1.59; C6-H17 2.82, 1.60, 1.12